Isomers by computed energy, eV (gas phase, no zero-point energy; best shapes found; machine-learned potential, ±0.03 eV)

isomer,energy
NC(=O)C1(Cl)[C@@H](F)[C@@H]1F,0.00
N/C(O)=C(Cl)/C(F)=C/F,0.26
N=C(O)C1(Cl)[C@@H](F)[C@@H]1F,0.58
N[C@@]1(O)[C@@]2(F)[C@H](F)[C@@]12Cl,1.76